Calculated reactions, lowest barriers found (electronic energies, gas phase; products apart; closed-shell steps only; from a machine-learned potential)

product, barrier, reaction energy (kcal/mol)

From CCC(=O)CSC(C)O
C=C(O)CC.CC(O)=S	52 ± 1	16 ± 1
CC=O.CCC(=O)CS	53 ± 1	15 ± 1
CC/C(O)=C/SC(C)O	70 ± 1	6 ± 1
CC.CC1OC(=O)CS1	72 ± 1	0 ± 1
C=CSCC(=O)CC.O	73 ± 1	16 ± 1
C.CCC(=O)CSC=O	92 ± 1	6 ± 1

* * *

From CCC1(C)C=COCC1
C=C.CC/C(C)=C/C=O	55 ± 1	27 ± 1
C=C.CC/C(C)=C\C=O	57 ± 1	27 ± 1
C=C.CC1=CCOCC1	66 ± 1	29 ± 1
C=CC(C)(CC)CC=O	72 ± 1	7 ± 1
C=CC(C)(/C=C\O)CC	80 ± 1	15 ± 1
C[C@H]1[C@@H]2COCC[C@]12C	88 ± 2	11 ± 1
C=COC/C=C(\C)CC	95 ± 1	22 ± 1
C=COC/C=C(/C)CC	95 ± 1	21 ± 1

* * *

From CN(N)C(=O)N=O
CN=N.O=C=NO	41 ± 2	15 ± 2
C=NN.O=C=NO	48 ± 2	13 ± 2
CN1NN(O)C1=O	55 ± 2	9 ± 2
CO/C(N=O)=N/N	74 ± 2	15 ± 2